Lowest calculated barriers found (gas phase, no zero-point energy; relative to separate molecules; products apart, ions in contact; closed-shell steps only)

reaction, barrier, reaction energy (kcal/mol)
C/N=C(/ON)C(=N)N -> C/N=C(\C#N)ON.N | 63.2 ± 0.6 | +15.1 ± 0.6
C/N=C(/ON)C(=N)N -> CN=C=C(N)N.N=O | 71.7 ± 0.6 | +61.2 ± 0.6
CNC[C@@H]1C[C@H]1C -> C/C=C(/C)CNC | 74.3 ± 2.1 | -7.1 ± 0.5
COC(O)CP.NOC(=O)SN -> CO[C@@H](CP)O[C@@](O)(ON)SN | 45.3 ± 0.8 | +6.0 ± 0.9
COC(O)CP.NOC(=O)SN -> COC(CP)OC(=O)ON.NS | 49.1 ± 0.9 | +2.7 ± 0.8
COC(O)CP.NOC(=O)SN -> COC(O)CPC(=O)ON.NS | 50.9 ± 0.8 | +4.4 ± 0.8
COC(O)CP.NOC(=O)SN -> CO[C@@H](O)CP[C@](O)(ON)SN | 66.9 ± 0.8 | -0.3 ± 0.8
COC(O)CP.NOC(=O)SN -> CO[C@@H](O)[C@H](P)[C@@](O)(ON)SN | 78.6 ± 0.9 | +2.2 ± 0.8
C[C@@H]1C[C@H]1[CH+]Cl -> CC[CH+]/C=C/Cl | 34.2 ± 0.4 | -4.6 ± 0.4
C[C@@H]1C[C@H]1[CH+]Cl -> [CH2+]/C(C)=C/CCl | 41.6 ± 0.4 | +3.7 ± 0.4
CC(C)C(C)(Br)NO -> C/C(=[NH+]/O)C(C)C.[Br-] | 6.1 ± 0.6 | +5.4 ± 0.6
CC(C)C(C)(Br)NO -> CNC(O)(Br)C(C)C | 90.3 ± 0.6 | -28.0 ± 0.6
C=C(C)C(Br)C(N)N -> CC(C)=CBr.N=CN | 47.8 ± 0.6 | +10.1 ± 0.6
C=C(C)C(Br)C(N)N -> CC1=CC(N)[NH2+]C1.[Br-] | 49.6 ± 0.6 | -9.7 ± 0.6
C=C(C)C(Br)C(N)N -> Br.C=C(C)C=C(N)N | 51.2 ± 0.6 | +10.5 ± 0.6
C=C(C)C(Br)C(N)N -> C=C(C)C(Br)C=N.N | 55.3 ± 0.6 | +14.9 ± 0.6
C=C(C)C(Br)C(N)N -> C=C(C)CBr.N=CN | 65.1 ± 0.6 | +10.4 ± 0.6
C=C(C)C(Br)C(N)N -> CC1(C)N[C@@H](N)[C@H]1Br | 73.0 ± 0.6 | +4.7 ± 0.6
CC1(C)N=C1O.NN1CC=C1F -> CC1(C)NC1=O.NN1CC=C1F | 4.5 ± 0.8 | -8.7 ± 0.8
CC1(C)N=C1O.NN1CC=C1F -> CC1(C)N=C1O[C@@H]1CN(N)[C@H]1F | 63.3 ± 0.8 | -23.9 ± 0.8
C=CON/C(=C\C)NC -> CNC(=N)C(C)CC=O | 14.3 ± 0.7 | -62.2 ± 0.6